Loss of hydrogen cyanide: 5 computed examples (gas phase, no zero-point energy; products apart; closed-shell steps only; ±0.6 kcal/mol)

barrier, reaction energy in kcal/mol
N=CC1CCN=C1N → C#N.NC1=NCCC1: 101.1, 10.1
C=NC(=S)N=C=O → C#N.O=CN=C=S: 51.7, 7.4
C=NC1(N=O)CN1 → C#N.O/N=C1\CN1: 49.0, 3.7
C=NO/C(C)=C(\C)C#C[SiH3] → C#N.CC(=O)C(C)C#C[SiH3]: 22.0, -33.1
C=NC(C)(Cl)C#CN → C#N.CC(Cl)=C=CN: 42.5, -1.7